Computed reactions and their energies (gas phase, no zero-point energy; relative to separate molecules; products apart, ions in contact; closed-shell steps only)

reaction, reaction energy (kcal/mol)
CS[C@]1(Cl)CO[C@H](C)C(Cl)=N1 -> CSC1=NC(Cl)=C(C)OC1.Cl | 8.1 ± 0.8
CS[C@]1(Cl)CO[C@H](C)C(Cl)=N1 -> C=S.C[C@H]1OCC(Cl)=N[C@@H]1Cl | 25.6 ± 0.8
CS[C@]1(Cl)CO[C@H](C)C(Cl)=N1 -> C/C=C(Cl)/N=C(\Cl)SC.C=O | 28.3 ± 0.8
CS[C@]1(Cl)CO[C@H](C)C(Cl)=N1 -> CSC1(Cl)COC(C)=C=N1.Cl | 58.4 ± 0.8
CS[C@]1(Cl)CO[C@H](C)C(Cl)=N1 -> CC1OCC(=S)N=C1Cl.CCl | 18.1 ± 0.8
C/C(=C/S)ON.FC1=C2CN2C=C1 -> C/C(=C/[S-])ON.FC1=CC[N+]2=C1C2 | 22.1 ± 2.2
C/C(=C/S)ON.FC1=C2CN2C=C1 -> C[C@]1(ON)[C@@H](S)[C@]2(F)C=CN3C[C@@]321 | -11.4 ± 0.9
C/C(=C/S)ON.FC1=C2CN2C=C1 -> C=C(ON)[C@H](S)[C@H]1CN2CC2=C1F | -7.9 ± 0.9
C=CC(CC)CON -> C/C=C/CON.C=C | 25.1 ± 0.6
C=CC(=O)O.CCC(F)C=O -> CC[C@H](F)[C@H]1OCC=C(O)O1 | 1.9 ± 0.8
C=CC(=O)O.CCC(F)C=O -> C/C=C(/O)OC(=O)C(F)CC | -9.8 ± 0.8
C=CC(=O)O.CCC(F)C=O -> C=C=C(O)O[C@H](O)[C@@H](F)CC | 31.3 ± 0.8
C[C@](O)(Cl)[C@@H]1OOOS1 -> CC(O)(Cl)C=O.O=[O+][S-] | 0.5 ± 0.7
C[C@](O)(Cl)[C@@H]1OOOS1 -> CC(=O)C1OOOS1.Cl | 12.3 ± 0.6
C[C@](O)(Cl)[C@@H]1OOOS1 -> C=C(O)C1OOOS1.Cl | 22.8 ± 0.6
C=C(F)C([SiH3])=C(O)O -> C/C(F)=C(/[SiH3])C(=O)O | -21.0 ± 0.6
C=C(F)C([SiH3])=C(O)O -> C=C=C([SiH3])C(=O)O.F | 5.6 ± 0.6
C=C(F)C([SiH3])=C(O)O -> C=C(F)C([SiH3])C(=O)O | -14.7 ± 0.6
C=C(F)C([SiH3])=C(O)O -> O=C(O)[C@]1([SiH3])C[C@H]1F | -8.5 ± 0.6
N=N/C=[N+](/O)[BH2-]CS/C=C\N -> NC1C2SC[BH2-]N(O)/C=N\[NH+]12 | 0.9 ± 0.8
N=N/C=[N+](/O)[BH2-]CS/C=C\N -> N/C=C\SCBN(O)/C=N\N | -31.2 ± 0.8
C#CC(=O)OC.C=CSC(N)=S -> C#C.C=CSC(=S)NC(=O)OC | 1.0 ± 0.9